Isomers, calculated energies in eV (electronic energies, gas phase; best shapes found)

NC=C=NCCC=O < NC1=C=NCCCO1 < N=C=C=NCCCO < NC#CN1CCCO1 < [NH2+]=C=C=NCCC[O-]
0.00, 0.66 ± 0.03, 1.01 ± 0.03, 2.03 ± 0.03, 3.33 ± 0.09